Lowest calculated barriers found (gas phase, no zero-point energy; products apart; closed-shell steps only)

**C[C@@H]1C[C@@]1(C)[Si](C)(C)C**

| product | reaction energy (kcal/mol) | barrier (kcal/mol) |
|---|---|---|
| C=C(C)C(C)[Si](C)(C)C | -6.7 ± 0.6 | 58.0 ± 2.1 |
| CC(C)=C(C)[Si](C)(C)C | -5.9 ± 0.6 | 69.4 ± 2.1 |
| C=C(C(C)C)[Si](C)(C)C | -5.2 ± 0.6 | 73.8 ± 0.7 |
| CC(C)C1(C)C[Si]1(C)C | 13.0 ± 0.6 | 81.3 ± 2.1 |
| C=[Si](C)C.C[C@@H]1C[C@@H]1C | 53.4 ± 0.6 | 88.8 ± 0.7 |